Loss of hydrogen chloride: 15 computed examples (electronic energies, gas phase; products apart; closed-shell steps only; from a machine-learned potential, ±0.6 kcal/mol)

(barrier, reaction energy; kcal/mol)
CO[C@](O)(Cl)[C@H](C)CN=O>>COC(=O)C(C)CN=O.Cl  18.7  -3.3
C=C=C(C)C(Cl)NC>>C=C=C(C)/C=N\C.Cl  20.0  18.0
CNC(F)(Cl)C1=CC1>>C/N=C(\F)C1=CC1.Cl  21.0  8.2
C#CNC(Cl)CCCC>>C#C/N=C\CCCC.Cl  30.1  14.8
N[C@H](Cl)[C@@H](O)OCO>>Cl.N/C=C(/O)OCO  31.9  26.7
CCC1(Cl)ONCN=C1C>>C/C=C1\ONCN=C1C.Cl  41.6  17.6
C/C=N\C(Cl)(Cl)CO>>C/C=N\C(Cl)=C\O.Cl  42.5  10.9
FC(Cl)=C=C1CN1>>Cl.FC#CC1=NC1  45.1  25.6
CC(=C=O)[C@H]1SC=NC[C@@H]1Cl>>CC(=C=O)C1=CCN=CS1.Cl  56.9  11.0
N[C@H]1CC[C@]1(Cl)CF>>Cl.NC1CC=C1CF  59.1  26.5
C/N=C(\F)C(Cl)C(C)C>>C=N/C(F)=C/C(C)C.Cl  66.3  21.4
CC[C@H](F)[C@](F)(Br)[C@H](C)Cl>>C=C[C@@](F)(Br)[C@@H](F)CC.Cl  66.8  20.5
CCNC(C)(C)Cl>>C=C(C)NCC.Cl  75.2  20.0
C=C(Cl)[C@H](CC)[C@H](S)C=N>>C=C=C(CC)C(S)C=N.Cl  75.9  29.5
C=C(Cl)CN(O)C#N>>C#CCN(O)C#N.Cl  78.8  32.8